Calculated reactions (gas phase, no zero-point energy; relative to separate molecules; ±2 kcal/mol)

CN([S+]=O)C(=O)N(N)[O-].O=C1SS1

| product | barrier (kcal/mol) |
|---|---|
| CN([S+]=O)C(=O)N(N)OSC(=O)[S-] | 25.3 |